Calculated reaction path (electronic energies, gas phase; ±0.7 kcal/mol)

C=C1SN[C@@H](C)[C@H]1OC → C=O.CC1=CC(C)NS1 (loss of formaldehyde)

Start (Å)
C -1.9 -1.4 -1.3
C -1.3 -0.3 -0.6
S -2.2 1.0 -0.0
N -0.7 1.9 0.4
C 0.4 1.3 -0.3
C 1.7 1.7 0.3
C 0.1 -0.2 -0.3
O 0.4 -0.7 1.0
C 0.3 -2.1 1.2
H -1.2 -2.2 -1.6
H -2.9 -1.4 -1.6
H -0.9 2.8 0.1
H 0.4 1.6 -1.4
H 1.7 1.4 1.4
H 2.5 1.3 -0.2
H 1.8 2.8 0.3
H 0.8 -0.7 -1.0
H 1.0 -2.6 0.4
H -0.7 -2.4 1.0
H 0.6 -2.3 2.2

Saddle point (Å), 48.8 kcal/mol above the start
C -1.6 -1.7 -0.8
C -1.2 -0.3 -0.8
S -2.1 1.0 -0.1
N -0.7 1.8 0.4
C 0.5 1.4 -0.5
C 1.8 1.7 0.2
C 0.2 -0.0 -0.7
O 0.7 -0.9 0.9
C 0.0 -2.0 1.2
H -1.1 -2.3 -1.5
H -2.6 -1.9 -0.6
H -0.9 2.8 0.2
H 0.4 1.9 -1.4
H 1.8 1.2 1.2
H 2.6 1.4 -0.4
H 1.9 2.8 0.4
H 0.9 -0.6 -1.3
H 0.5 -2.9 1.0
H -1.0 -2.1 0.4
H -0.6 -1.9 2.1

Product (Å), 2.8 kcal/mol from the start
C -1.6 -2.0 -1.0
C -1.1 -0.7 -0.7
S -2.1 0.5 0.2
N -0.7 1.5 0.4
C 0.3 1.3 -0.6
C 1.7 1.7 -0.1
C 0.1 -0.1 -1.0
O 1.7 -1.2 2.3
C 0.5 -1.2 2.1
H -0.8 -2.6 -1.6
H -2.5 -1.9 -1.6
H -1.0 2.5 0.4
H 0.1 1.9 -1.5
H 1.9 1.0 0.8
H 2.4 1.5 -0.9
H 1.7 2.7 0.2
H 0.9 -0.7 -1.5
H -0.0 -2.1 2.0
H -1.8 -2.5 -0.1
H -0.0 -0.2 2.1

Bond lengths, start to saddle to product (Å; atoms in order): C7–O8 1.41, 1.90, 3.80; C9–H19 1.09, 1.35, 3.55; C1–H19 2.77, 1.37, 1.09


C#CCC[C@H](O)[C@@H](O)N(C)C → C#CCCC(O)C=O.CNC (loss of dimethylamine)

Start (Å)
C 0.2 -0.5 1.4
O 0.0 -1.8 1.9
C -0.9 -0.3 0.4
O -2.2 -0.5 1.0
C -1.0 1.1 -0.2
N 1.6 -0.4 1.0
C 2.2 0.9 1.0
C 1.9 -1.0 -0.3
C -2.1 1.2 -1.3
C -1.8 0.4 -2.4
C -1.5 -0.3 -3.4
H 0.1 0.3 2.2
H 0.8 -2.0 2.5
H -0.8 -1.0 -0.4
H -2.1 -1.3 1.5
H 0.0 1.3 -0.7
H -1.1 1.8 0.6
H 1.9 1.4 2.0
H 3.3 0.8 1.0
H 1.9 1.6 0.3
H 1.4 -2.0 -0.3
H 1.5 -0.5 -1.2
H 2.9 -1.1 -0.4
H -2.2 2.3 -1.6
H -3.0 0.9 -0.8
H -1.3 -0.8 -4.3

Saddle point (Å), 34.7 kcal/mol above the start
C 0.1 -0.2 1.5
O 0.0 -1.3 2.3
C -1.0 -0.2 0.4
O -2.2 -0.5 1.1
C -1.2 1.1 -0.3
N 1.5 -0.4 1.0
C 2.5 0.5 1.5
C 1.7 -0.8 -0.5
C -2.2 1.0 -1.4
C -1.7 0.2 -2.5
C -1.3 -0.5 -3.4
H 0.1 0.8 2.0
H 1.2 -1.3 1.7
H -0.8 -1.0 -0.3
H -1.9 -1.2 1.8
H -0.3 1.5 -0.7
H -1.6 1.8 0.4
H 2.3 0.7 2.5
H 3.5 0.1 1.3
H 2.4 1.5 0.9
H 1.1 -1.6 -0.7
H 1.5 0.1 -1.1
H 2.8 -1.1 -0.6
H -2.5 2.0 -1.8
H -3.2 0.5 -1.1
H -0.9 -1.1 -4.2

Product (Å), 9.9 kcal/mol from the start
C -0.6 -0.1 2.2
O -1.1 -0.5 3.2
C -1.4 -0.2 0.9
O -2.7 -0.8 1.1
C -1.6 1.2 0.3
N 2.0 -0.7 0.3
C 3.0 0.3 0.7
C 2.0 -0.9 -1.1
C -2.4 1.1 -1.0
C -1.7 0.4 -2.1
C -1.1 -0.2 -3.0
H 0.3 0.4 2.1
H 2.2 -1.6 0.8
H -0.8 -0.8 0.2
H -2.7 -1.1 2.1
H -0.7 1.6 0.1
H -2.2 1.8 1.0
H 3.0 0.4 1.8
H 4.0 0.1 0.4
H 2.7 1.3 0.3
H 1.4 -1.7 -1.4
H 1.7 0.0 -1.6
H 3.0 -1.2 -1.5
H -2.7 2.1 -1.4
H -3.4 0.6 -0.9
H -0.6 -0.7 -3.7

Bond lengths, start to saddle to product (Å; atoms in order): C1–N6 1.44, 1.55, 3.29; O2–H13 0.96, 1.35, 4.21; N6–H13 2.36, 1.21, 1.01